Calculated relative energies of isomers, kcal/mol (gas phase, electronic energies; best shapes found)

CC(=O)C(=[NH2+])/C([O-])=C(\C)Cl  0.0
CC(=O)[C@]1(N)C(=O)[C@]1(C)Cl  3.3 ± 2.1
C=C(O)[C@]1(N)C(=O)[C@]1(C)Cl  14.6 ± 2.1

CC(=O)C(C)=C=C=O  0.0
C=C(O)C(C)=C=C=O  5.5 ± 0.3
C=C1OC(O)=C=C1C  24.6 ± 0.3